Computed reactions, easiest found (electronic energies, gas phase; products apart; from a machine-learned potential, ±0.6 kcal/mol)

Reactant: N=C(SN)C(N)O
Product: N.N=C(C=O)SN
Barrier: 40.8 kcal/mol
Reaction energy: +12.3 kcal/mol

Reactant: N=C(SN)C(N)O
Product: N=CC(=N)SN.O
Barrier: 57.6 kcal/mol
Reaction energy: +12.7 kcal/mol

* * *

Reactant: C=C(C)C(C#CCl)SC
Product: C=S.CC(C)=CC#CCl
Barrier: 40.9 kcal/mol
Reaction energy: +20.4 kcal/mol

Reactant: C=C(C)C(C#CCl)SC
Product: C=C(C)C=C=CCl.C=S
Barrier: 41.6 kcal/mol
Reaction energy: +16.9 kcal/mol

Reactant: C=C(C)C(C#CCl)SC
Product: C#CC.CSC=C=CCl
Barrier: 67.0 kcal/mol
Reaction energy: +28.9 kcal/mol

* * *

Reactant: C[C@H](Cl)[C@@](F)(C=S)CN
Product: C=N.CC(Cl)/C(F)=C/S
Barrier: 32.2 kcal/mol
Reaction energy: +24.0 kcal/mol

Reactant: C[C@H](Cl)[C@@](F)(C=S)CN
Product: C=CCl.NC/C(F)=C/S
Barrier: 50.5 kcal/mol
Reaction energy: +27.0 kcal/mol

Reactant: C[C@H](Cl)[C@@](F)(C=S)CN
Product: CC(Cl)/C(C=S)=C\N.F
Barrier: 59.5 kcal/mol
Reaction energy: -4.5 kcal/mol

Reactant: C[C@H](Cl)[C@@](F)(C=S)CN
Product: C=CC(F)(C=S)CN.Cl
Barrier: 59.7 kcal/mol
Reaction energy: +22.3 kcal/mol

Reactant: C[C@H](Cl)[C@@](F)(C=S)CN
Product: C/C(Cl)=C(\C=S)CN.F
Barrier: 60.3 kcal/mol
Reaction energy: +8.1 kcal/mol

Reactant: C[C@H](Cl)[C@@](F)(C=S)CN
Product: C[C@H](Cl)[C@]1(F)CN[C@H]1S
Barrier: 80.1 kcal/mol
Reaction energy: +7.0 kcal/mol

* * *

Reactant: C#CC(CCN)C(=O)O
Product: C#CC1CCNC1(O)O
Barrier: 39.0 kcal/mol
Reaction energy: +5.5 kcal/mol

Reactant: C#CC(CCN)C(=O)O
Product: C=C=CCCN.O=C=O
Barrier: 44.0 kcal/mol
Reaction energy: -7.3 kcal/mol

Reactant: C#CC(CCN)C(=O)O
Product: C#CC(CCN)=C(O)O
Barrier: 72.8 kcal/mol
Reaction energy: +16.6 kcal/mol

Reactant: C#CC(CCN)C(=O)O
Product: C=C1NCCC1C(=O)O
Barrier: 74.4 kcal/mol
Reaction energy: -32.1 kcal/mol

Reactant: C#CC(CCN)C(=O)O
Product: NCCc1ccoc1O
Barrier: 75.9 kcal/mol
Reaction energy: -18.1 kcal/mol

Reactant: C#CC(CCN)C(=O)O
Product: C#CCCCN.O=C=O
Barrier: 76.1 kcal/mol
Reaction energy: -6.5 kcal/mol